Retro-[2+2] cycloaddition: 12 computed examples (electronic energies, gas phase; products apart; closed-shell steps only)

(reaction energy; kcal/mol)
C[C@@H]1NC(=O)[C@]1(S)Br>>C/C=C(/S)Br.N=C=O  +10.0 ± 0.6
CN(C)[C@@]1(N(C)[SiH3])CO[C@H]1Br>>C=O.CN(C)/C(=C/Br)N(C)[SiH3]  +6.9 ± 0.8
BrCC1=CCO1>>C#CCBr.C=O  +22.8 ± 0.4
Br/C=C/SC1CCO1>>C=C.O=CS/C=C/Br  +1.6 ± 0.6
N=C1N=NC1=S>>N#N.N=C=C=S  -35.8 ± 2.0
CC1(CO)ONS1>>CC(=S)CO.N=O  +9.9 ± 2.1
C[C@@H]1CO[C@H]1ON=C=S>>C=CC.O=CON=C=S  -1.4 ± 0.6
COCCC1CCO1>>C=C.COCCC=O  +6.9 ± 0.3
CC[C@@]12CO[C@@H]1CCS2>>C=O.CCC1=CCCS1  +12.8 ± 0.6
Br/C=C/SC1CCO1>>C=CS/C=C/Br.C=O  +13.2 ± 0.6
O=C1CN(CCl)O1>>C=NCCl.O=C=O  -47.8 ± 0.5
S=C=C1SNC1CCl>>N=CCCl.S=C=C=S  +14.2 ± 2.1